Calculated relative energies of isomers, kcal/mol (gas phase, no zero-point energy; best shapes found; ±0.6 kcal/mol)

C/C=N/C(N)=C(/C)CC  0.0
C=CN/C(N)=C(/C)CC  4.3
C/C=[NH+]\C([NH-])=C(\C)CC  40.2
C=C[N-]/C([NH3+])=C(/C)CC  43.9
C=C[NH2+]/C([NH-])=C(/C)CC  51.6

BCC(=O)O  0.0
OCC1=[O+][BH2-]1  33.4
[BH3-]C(O)C#[O+]  50.3

CB1C[C@H](C)[C@@]2(F)C(=N)[C@@H]12  0.0
CB1C[C@H](C)[C@H](F)C2=N[C@@H]12  11.2
CB1C[C@H](C)C(F)=C2N[C@@H]12  26.1

C#CC(O)(C=O)CCl  0.0
C#C[C@]1(O)CO[C@@H]1Cl  18.1
C=C1O[C@]12CO[C@@H]2Cl  22.5